Computed reactions, easiest found (gas phase, no zero-point energy; products apart; closed-shell steps only; from a machine-learned potential)

reaction, reaction energy, barrier (kcal/mol)
N#CC(O)C1=NCC1 -> C=NC(=C)C(O)C#N | -2.1 ± 0.6 | 36.9 ± 0.6
N#CC(O)C1=NCC1 -> C=C.N#CC(O)C#N | 10.6 ± 0.6 | 56.9 ± 2.1
N#CC(O)C1=NCC1 -> O=CC1=NCC1.[C-]#[NH+] | 32.3 ± 0.6 | 70.4 ± 0.6
N#CC(O)C1=NCC1 -> C#N.O/C=C1/CC=N1 | 25.2 ± 0.6 | 77.4 ± 0.6
N#CC(O)C1=NCC1 -> C1=NCC1.N#CC=O | 25.6 ± 0.6 | 101.3 ± 0.6
CCC(C)(C)C(C)S -> C=CC(C)(C)CC.S | 20.4 ± 0.6 | 64.6 ± 0.6
CCC(C)(C)C(C)S -> CC=S.CCC(C)C | 21.5 ± 0.6 | 74.9 ± 0.6
CCC(C)(C)C(C)S -> C.CCC(C)(C)C=S | 17.2 ± 0.6 | 87.7 ± 2.1
CCC(C)(C)C(C)S -> CCC(C)(C)CSC | 0.7 ± 0.6 | 108.2 ± 2.1